Computed barriers for different R in [R]CC(=O)NCCF (gas phase, electronic energies; products apart; closed-shell steps only; lowest routes found; from a machine-learned potential, ±0.03 eV)

R = 2-thienyl: O=C(Cc1cccs1)NCCF → Cc1cccs1.O=C=NCCF

| R | barrier relative to R = H (eV) | reaction energy (eV) |
|---|---|---|
| 2-thienyl | 0.04 | 0.85 |
| H | 0.00 | 0.74 |
| dimethylphosphino | -0.03 | 0.86 |
| acetoxy | 0.35 | 0.85 |
| hydroxy | 0.13 | 0.98 |
| methoxymethyl | 0.04 | 0.86 |
| 2-oxopropyl | 0.09 | 0.91 |
(R = H: 3.80 eV)